[R]C(Br)CC: computed barriers against R (gas phase, electronic energies; closed-shell steps only; lowest routes found; ±0.5 kcal/mol)

R = silyl: CCC([SiH3])Br → CC([SiH3])CBr

barrier, kcal/mol
CCC(Br)C(=O)O → CC(CBr)C(=O)O: 73.5
CCC(Br)CF → CC(CF)CBr: 71.8
CCC(Cl)Br → CC(Cl)CBr: 76.5
CCC(O)Br → CC(O)CBr: 69.7
CCC([SiH3])Br → CC([SiH3])CBr: 67.9
CCC(Br)CCl → CC(CCl)CBr: 71.7
CCC(F)Br → CC(F)CBr: 76.6
CCC(Br)C(=O)OC → COC(=O)C(C)CBr: 72.2
CCC(Br)CO → CC(CO)CBr: 70.3
CCC(Br)OC → COC(C)CBr: 68.9
C=CC(Br)CC → C=CC(C)CBr: 68.8
CCC(Br)SC → CSC(C)CBr: 65.4
CCC(Br)B(O)O → CC(CBr)B(O)O: 60.9
CCC(Br)CCO → CC(CBr)CCO: 69.2
CCC(Br)CC → CCC(C)CBr: 69.0
CCC(Br)C(C)(C)C → CC(CBr)C(C)(C)C: 67.7
CCC(Br)CC#N → CC(CBr)CC#N: 72.3
CCC(Br)C1CC1 → CC(CBr)C1CC1: 67.0